Calculated relative energies of isomers, kcal/mol (gas phase, no zero-point energy; best shapes found; ±0.6 kcal/mol)

isomer,energy
CC(S)N(C)C1=CC1,0.0
CC([S-])[N+](C)=C1CC1,6.3
CC([S-])[NH+](C)C1=CC1,30.4